Easiest reactions found, calculated (gas phase, electronic energies; reactants and products apart; closed-shell steps only; from a machine-learned potential)

Start: C=P(C)(C)C.CCC(=O)O
- CCC(=O)OP(C)(C)(C)C: activation energy -63 ± 3 kJ/mol, ΔE -121 ± 3 kJ/mol
- C/C=C(\O)OP(C)(C)(C)C: activation energy 60 ± 3 kJ/mol, ΔE -3 ± 3 kJ/mol

Start: O[C@@H]1CCO[C@]12CO2
- OC[C@]12OCC[C@H]1O2: activation energy 144 ± 1 kJ/mol, ΔE -22 ± 1 kJ/mol
- O=C1COCCC1O: activation energy 238 ± 1 kJ/mol, ΔE -99 ± 1 kJ/mol
- OCC1=C(O)CCO1: activation energy 245 ± 1 kJ/mol, ΔE -34 ± 1 kJ/mol
- C1=CC2(CO2)OC1.O: activation energy 290 ± 1 kJ/mol, ΔE +45 ± 2 kJ/mol
- O[C@]12CO[C@H]1CCO2: activation energy 302 ± 1 kJ/mol, ΔE -36 ± 1 kJ/mol
- C=C[C@@H](O)[C@]1(O)CO1: activation energy 350 ± 2 kJ/mol, ΔE +24 ± 1 kJ/mol
- CCOC1(C=O)CO1: activation energy 374 ± 1 kJ/mol, ΔE +39 ± 1 kJ/mol

Start: C=C(C)P(O)CC
- C=C.CC(C)=PO: activation energy 214 ± 2 kJ/mol, ΔE +109 ± 2 kJ/mol
- C=C(C)P=O.CC: activation energy 289 ± 2 kJ/mol, ΔE +71 ± 2 kJ/mol

Start: CC/C=C1/CCC(C)=C(O)N1
- CC/C=C(\N)CCC(C)=C=O: activation energy 191 ± 3 kJ/mol, ΔE +67 ± 3 kJ/mol
- CC[C@@H]1C2=[NH+][C-](O)[C@@]1(C)CC2: activation energy 292 ± 3 kJ/mol, ΔE +229 ± 3 kJ/mol

Start: N#Cc1ccc(CC(=O)O)cc1.NO
- N=C(NO)c1ccc(CC(=O)O)cc1: activation energy 214 ± 4 kJ/mol, ΔE -56 ± 4 kJ/mol
- N#CC1=C[C@@H](NO)[C@H](CC(=O)O)C=C1: activation energy 281 ± 4 kJ/mol, ΔE +55 ± 4 kJ/mol

Start: C=CC(N)(N)O.O=CP(Cl)#[N+][S-]
- C=CC(N)(N)OSNP(Cl)C=O: activation energy 118 ± 9 kJ/mol, ΔE -119 ± 9 kJ/mol